Calculated reactions, lowest barriers found (electronic energies, gas phase; relative to separate molecules; products apart, ions in contact; closed-shell steps only; from a machine-learned potential)

**C/C=C(/S)CC1=CCCO1**

| product | barrier (kcal/mol) | reaction energy (kcal/mol) |
|---|---|---|
| C/C=C1\CC2(CCCO2)S1 | 34.3 ± 0.7 | -4.0 ± 0.7 |
| CCC(=S)CC1=CCCO1 | 56.4 ± 0.7 | -2.0 ± 0.7 |
| C/C=C\C(=O)C/C(S)=C\C | 66.5 ± 0.7 | -2.4 ± 0.7 |
| C/C=C(/S)[C@@H]1[C@H]2CCO[C@H]21 | 77.4 ± 2.1 | +14.0 ± 0.7 |

**C[O+]=C1C=CC(=C(O)CC(C)=O)C=C1**

| product | barrier (kcal/mol) | reaction energy (kcal/mol) |
|---|---|---|
| C.COc1ccc(/C(O)=C\C#[O+])cc1 | 90.8 ± 0.6 | +24.5 ± 0.6 |

**CN(C)CC=O.FC1C2=C1ON=C2**

| product | barrier (kcal/mol) | reaction energy (kcal/mol) |
|---|---|---|
| CN(C)/C=C/O[C@@]12ON=C[C@@H]1[C@@H]2F | 21.8 ± 0.9 | -50.1 ± 0.9 |

**C#CC1ON/C(=C/O)C1=O**

| product | barrier (kcal/mol) | reaction energy (kcal/mol) |
|---|---|---|
| C#CC(=O)C(=O)C(=N)CO | 52.7 ± 2.1 | -30.6 ± 0.7 |
| O=C[C@@]12C[C-]3[C@@H](C1=O)[O+]3N2 | 82.9 ± 0.8 | +43.1 ± 0.7 |

**C=NC1NC1=C**

| product | barrier (kcal/mol) | reaction energy (kcal/mol) |
|---|---|---|
| N=C1C=NCC1 | 35.9 ± 2.0 | -47.9 ± 0.4 |
| C=[NH+]C1[N-]C1=C | 48.7 ± 0.4 | +32.5 ± 0.4 |
| C#CN/C=N/C | 60.7 ± 0.5 | -8.5 ± 0.4 |
| C#N.CC1=CN1 | 64.1 ± 0.5 | +31.1 ± 0.4 |
| C=C/N=C\N=C | 68.2 ± 0.5 | -23.0 ± 0.4 |

**F[C@@H]1CC[C@@]12CO2**

| product | barrier (kcal/mol) | reaction energy (kcal/mol) |
|---|---|---|
| O=C[C@H]1CC[C@H]1F | 63.0 ± 2.1 | -23.8 ± 0.5 |

**CC1=[BH-]CC[S+]=C1**

| product | barrier (kcal/mol) | reaction energy (kcal/mol) |
|---|---|---|
| C=C.CC1=CSB1 | 37.9 ± 0.7 | +39.8 ± 0.6 |
| CC1=C[SH+]CC=[BH-]1 | 53.0 ± 0.5 | +50.5 ± 0.5 |
| CC1=[BH-]CC=[S+]C1 | 76.1 ± 0.7 | +45.8 ± 0.5 |
| BCCSC#CC | 80.3 ± 0.5 | +42.6 ± 0.5 |

**CC/C(=C/ON)N(C)C(N)=O**

| product | barrier (kcal/mol) | reaction energy (kcal/mol) |
|---|---|---|
| CC/C(CON)=[N+](\C)C(=N)[O-] | 47.7 ± 0.8 | +27.0 ± 0.8 |

**C=C1CC(=C)N(CN)S1**

| product | barrier (kcal/mol) | reaction energy (kcal/mol) |
|---|---|---|
| C=C1CC(C)=NS1.C=N | 38.2 ± 0.6 | +6.6 ± 0.6 |
| NC/N=C1\CCC(=S)C1 | 48.3 ± 2.1 | -16.3 ± 0.6 |
| C=C(CC(C)=S)/N=C/N | 48.6 ± 0.7 | -13.7 ± 0.7 |
| C=C(CC(C)=S)/N=C\N | 55.4 ± 0.6 | -12.0 ± 0.6 |
| C=C1CC(=C)SN1.C=N | 64.6 ± 0.6 | +23.0 ± 0.6 |
| C=C1CC2(C)NCN1S2 | 69.3 ± 0.6 | -7.0 ± 0.6 |

**CNC(O)N(C)C(N)=S**

| product | barrier (kcal/mol) | reaction energy (kcal/mol) |
|---|---|---|
| C/N=C(\N)S.CNC=O | 20.2 ± 0.6 | +14.2 ± 0.6 |
| CNC(N)=S.CNC=O | 29.9 ± 0.6 | -0.8 ± 0.6 |
| CN.CN(C=O)C(N)=S | 32.9 ± 0.6 | +3.4 ± 0.6 |
| CNC(O)N(C)C(=N)S | 40.8 ± 0.6 | +16.5 ± 0.6 |

**C/C=C(/N)CC1=CC1**

| product | barrier (kcal/mol) | reaction energy (kcal/mol) |
|---|---|---|
| C=CC1(N)CC12CC2 | 40.0 ± 0.6 | -7.3 ± 0.6 |
| C/[C-]=C(/[NH3+])CC1=CC1 | 72.5 ± 0.6 | +68.3 ± 0.6 |

**OCC1=CC[C@@H]2O[C@H]12**

| product | barrier (kcal/mol) | reaction energy (kcal/mol) |
|---|---|---|
| C=C/C(=C\C=O)CO | 44.1 ± 2.0 | -6.8 ± 0.3 |
| OCC1=CC(O)C=C1 | 59.0 ± 2.0 | -11.0 ± 0.3 |
| O=C1CCC=C1CO | 59.4 ± 2.0 | -33.6 ± 0.3 |
| OCC1=CC=CC1O | 64.5 ± 0.4 | -12.1 ± 0.3 |
| OCC1=COC=CC1 | 65.4 ± 0.3 | -12.5 ± 0.3 |
| C1C[C@]2(CO2)[C@H]2O[C@@H]12 | 75.4 ± 0.3 | +8.9 ± 0.3 |